Isomers by computed energy, kcal/mol (gas phase, electronic energies; best shapes found; machine-learned potential, ±0.6 kcal/mol)

NC(=O)CCC(F)F  0.0
NC(=O)CC(F)CF  8.7
N=C(O)CCC(F)F  13.3
N/C(O)=C/CC(F)F  22.3
NC1(O)CCC1(F)F  26.7
N[C@]1(O)C[C@H]1C(F)F  37.8

C[n+]1cocc1[O-]  0.0
CN1C(=O)[C@H]2O[C@H]21  21.6
C/N=C\OC=C=O  23.3

CC/C(C)=C\C=C(/C)O  0.0
C=C(O)/C=C\C(C)CC  5.6
C=C(C)/C=C\C(C)(C)O  9.7
CC[C@]1(C)C=C[C@]1(C)O  14.8

F[C@]12C=C[C@H](CCC1)C2  0.0
C=CC1C=C(F)CCC1  13.4
C=CC/C(F)=C\C=C/C  31.6
C=CC(C=C)CC(=C)F  36.5